Loss of methane, calculated barrier and reaction energy (electronic energies, gas phase; products apart; closed-shell steps only)

(barrier, reaction energy; kcal/mol)
- CCC(O)(CF)/C(C)=C(\C)O → C.CCC(O)(CF)C(C)=C=O: 91.3 ± 0.8, +12.9 ± 0.8
- CC(=O)C(C)CN(C)S → C.CC1CN(C)SC1=O: 73.0 ± 0.6, -3.1 ± 0.6
- CCN[C@@H]1CC(=N)[C@@H](O)[C@H]1C → C.C=N[C@@H]1CC(=N)[C@@H](O)[C@H]1C: 85.5 ± 2.1, +16.2 ± 0.8
- CC(=S)[C@@H]1CCN[C@@H]1N → C.S=C1N[C@H]2NCC[C@@H]12: 94.1 ± 0.6, +11.2 ± 0.6
- CC(=O)C(C)(O)CN(C)C → C.CC(=O)C(=O)CN(C)C: 98.2 ± 0.7, +15.7 ± 0.7
- C=C(F)PC(C)OC → C.C=C(F)/P=C/OC: 86.8 ± 2.1, +12.4 ± 0.6
- CO[C@@H](O)[C@@H](C)[C@@H](C)CCO → C.C[C@H](C(=O)O)[C@@H](C)CCO: 90.5 ± 2.0, -18.7 ± 0.4
- C=C(Cl)[C@@H]1CN[C@@](C)(O)C1 → C.C=C(Cl)C1CNC(=O)C1: 78.0 ± 0.7, -4.8 ± 0.7
- CCCC(C)=C=C=C(C)O → C.CCCC(C)=C=C=C=O: 92.8 ± 0.4, +14.1 ± 0.4